Isomers, calculated energies in kcal/mol (gas phase, no zero-point energy; best shapes found)

NC(=O)C(Cl)CBr < NC(=O)CC(Cl)Br < N=C(O)C(Cl)CBr < N/C(O)=C(\Cl)CBr
0.0, 1.7 ± 0.5, 13.0 ± 0.5, 19.7 ± 0.5

N#CCCC(=O)CO < N=C1CC/C(=C/O)O1 < N#CCC/C(O)=C\O < N#CCCC1(O)CO1 < N#C[C@H]1C[C@]1(O)CO < N=C1CC1C(=O)CO < OCC1(O)CC=C=N1
0.0, 7.8 ± 0.6, 13.7 ± 0.6, 18.9 ± 0.6, 21.5 ± 0.6, 37.1 ± 0.6, 77.9 ± 2.1

CNC1CCCNO1 < C/N=C/CCCNO < CNC1CCC[NH+]1[O-] < CN/C=C/CCNO ≈ C/N=C\CCCNO
0.0, 8.8 ± 0.6, 10.9 ± 0.6, 12.4 ± 0.6, 12.4 ± 0.6

CC1=CC(=O)C1C < C/C=C(\C)C=C=O < C=C1C=C(O)C1C < C[C@H]1[C@@H]2C(=O)[C@]12C < CC1=CC(O)=C1C
0.0, 0.8 ± 0.3, 15.2 ± 0.3, 23.5 ± 0.3, 48.3 ± 0.3